Computed reactions and barriers (gas phase, no zero-point energy; reactants and products apart; from a machine-learned potential)

OB(O)[CH:2](C=[CH2:1])[S:3]C=[CH2:4] → OB(O)/[CH:2]=C\[CH2:1][CH2:4]C=[S:3] ([3,3] sigmatropic shift): broken C2–S3; formed C1–C4; activation energy 116 ± 3 kJ/mol, energy change -16 ± 3 kJ/mol

OB(O)[CH:2](C=[CH2:1])[S:3]C=[CH2:4] → OB(O)/[CH:2]=C/[CH2:1][CH2:4]C=[S:3] ([3,3] sigmatropic shift): broken C2–S3; formed C1–C4; activation energy 124 ± 3 kJ/mol, energy change -10 ± 3 kJ/mol

C=[CH:4][S:3][CH:2](C=[CH2:1])B(O)O → C=[C:4]=[S:3].OB(O)/[CH:2]=C/[CH3:1] (fragmentation): broken C2–S3, C4–H5; formed C1–H5; activation energy 180 ± 3 kJ/mol, energy change 85 ± 3 kJ/mol

C=CC(S[CH:1]=[CH2:2])B(O)[OH:3] → C=C[C@@H]1S[C@@H:1]([CH3:2])[O:3]B1O (rearrangement): broken O3–H4; formed C1–O3, C2–H4; activation energy 222 ± 3 kJ/mol, energy change -49 ± 3 kJ/mol

C[c:1]1nc[cH:2]n1O.O=N[C:4](CF)=[NH:3] → C[C@@:1]12N=C[C@@H:2](N1O)[NH:3][C@@:4]2(CF)N=O ([4+2] cycloaddition): formed C1–C4, C2–N3; activation energy 91 ± 4 kJ/mol, energy change -17 ± 4 kJ/mol

C[c:1]1nc[cH:2]n1O.O=NC(CF)=[NH:3] → C[C@H:1]1N=C[C@H:2](/[N:3]=C(/CF)N=O)N1O (addition): broken N3–H4; formed C1–H4, C2–N3; activation energy 258 ± 9 kJ/mol, energy change 29 ± 9 kJ/mol

C=C/C(=[N:1]/OC)[O:2][CH2:3][CH3:4] → C=CC([NH:1]OC)=[O:2].[CH2:3]=[CH2:4] (loss of ethylene): broken O2–C3, C4–H5; formed N1–H5; activation energy 213 ± 3 kJ/mol, energy change 53 ± 3 kJ/mol